[1,4] hydrogen shift: 6 computed examples (gas phase, no zero-point energy; closed-shell steps only; from a machine-learned potential)

barrier, reaction energy in kcal/mol
C/C=C(/C)C(Cl)N=C=O>>C/C=C(C)\C(Cl)=N\[C]O  90.9 ± 0.7  +49.2 ± 0.6
CSC1=C(F)CC=C1>>C=[S+][C-]1C=CCC1F  79.8 ± 2.1  +27.9 ± 0.6
C/N=C(\C)[C@](C)(S)[C@H](C)O>>C/[NH+]=C(\C)[C@](C)([S-])[C@H](C)O  12.6 ± 0.7  +5.8 ± 0.7
C/C(=C\CF)NO>>C/C(CCF)=[NH+]/[O-]  29.7 ± 0.6  -5.5 ± 0.5
N[C@H]1C(O)=C1[C@H](N)OC=O>>N[C@H](OC=O)C1=C([O-])[C@@H]1[NH3+]  36.9 ± 0.7  +11.1 ± 0.7
NC1=C(N=O)CN1>>NC1=[NH+][CH-]/C1=N\O  49.3 ± 0.5  +36.1 ± 0.5